Calculated relative energies of isomers, eV (gas phase, electronic energies; best shapes found)

CCC1CC(=O)C(=S)N1  0.00
C=C(CC)NC(=S)C=O  0.70 ± 0.03
CC/C(C)=N\C(=S)C=O  0.95 ± 0.03
CCC(=N)CC(=S)C=O  1.10 ± 0.03
C=C(CC)/N=C1/SC1O  1.95 ± 0.03
CC/C(C)=[NH+]/C([S-])=C=O  2.21 ± 0.03

---

C=C(N(C)N)P1[C@@H](C)[C@H]1CC  0.00
C=C[C@H](CC)P1C[C@H]1N(C)N  0.18 ± 0.03
C=CC(CC)PC(=C)N(C)N  0.25 ± 0.03

---

C=C1N[SiH](C)CN1CC  0.00
CCN1[C]C[Si](C)(N)C1  0.85 ± 0.03
C#CN(CC)C[SiH](C)N  1.51 ± 0.03
CCN1[C]CN[SiH](C)C1  1.66 ± 0.03

---

CC1=C(Br)[SiH](F)S1  0.00
CC1=C([SiH](F)Br)S1  0.55 ± 0.02
CC(=C/Br)/[S+]=[Si-]/F  0.79 ± 0.02

---

CO/N=C(\C)C1CP1O  0.00
CO/N=C(\C)C/C=P/O  0.25 ± 0.03
CO/N=C(C)/C=C/PO  0.36 ± 0.03
CON/C(C)=C\C=P\O  0.64 ± 0.03

---

N=C1C=NCN1B(CO)CBr  0.00
N=C1C=NC=[N+]1[BH-](CO)CBr  1.42 ± 0.03
N#C/C=N\C=[NH+]\[BH-](CO)CBr  1.76 ± 0.03
N=C1CN=C[N+]12[BH-](CO)C2Br  1.96 ± 0.03

---

CCC(/C=C/N)CC#N  0.00
CCC1C=C(/N=C/N)C1  0.76 ± 0.03
CC[C@H]1CC2=N[C@@H](N)[C@@H]21  2.40 ± 0.03

---

N#CCP  0.00
N=CC=P  0.74 ± 0.01
[C-]#[N+]CP  1.06 ± 0.01
C1C2PN12  1.68 ± 0.01
PC1C=N1  2.00 ± 0.01
[CH]/N=C\P  2.31 ± 0.01

---

CC/C(P)=C(\C=O)OC  0.00
CO/C=C(/OC)C(C)=P  0.83 ± 0.03
C=C(P)/C(=C\OC)OC  0.92 ± 0.03
COC1=C(P)CC1OC  1.04 ± 0.03
C=[O+][CH-]/C(OC)=C(\C)P  2.68 ± 0.09

---

C=C(CC=O)NC  0.00
CNC1C=COC1  0.29 ± 0.02
C/N=C1/COC1C  0.78 ± 0.02
C=CC1(NC)CO1  1.03 ± 0.02
CN[C@]12CO[C@H]1C2  1.74 ± 0.02
C/N=C1/CC1OC  1.84 ± 0.02